Calculated reactions (electronic energies, gas phase; ±0.6 kcal/mol)

reactant: N/C=C1\OCCC1CO
product: C=O.NCC1=CCCO1
barrier: 43.4 kcal/mol

reactant: N/C=C1\OCCC1CO
product: N[C@H]1OC[C@@H]2CCO[C@H]21
barrier: 61.0 kcal/mol

reactant: N/C=C1\OCCC1CO
product: N[C][C@H]1OCC[C@H]1CO
barrier: 67.2 kcal/mol

reactant: N/C=C1\OCCC1CO
product: NC=C=C(CO)CCO
barrier: 93.0 kcal/mol